Addition, calculated (gas phase, electronic energies; relative to separate molecules; closed-shell steps only)

(reaction energy, barrier; eV)
FC1=CCC1.c1cc[nH]c1>>FC1=C(C2C=CCN2)CC1  0.13 ± 0.03  2.43 ± 0.03
CN(C)C1=CCC1.O=[O+][O-]>>[CH2-]/[N+](C)=C1/CCC1OOO  -0.85 ± 0.03  0.23 ± 0.03
C=CCC1=CCC1.[SiH4]>>C=CCC1([SiH3])CCC1  -1.31 ± 0.02  2.23 ± 0.02
BrC1=CCC1.c1c[nH]cn1>>BrC1=CC[C@@H]1[C@@H]1CN=CN1  -0.22 ± 0.03  1.87 ± 0.03
C=P.FC1=CCC1>>FC1=CCC1CP  -1.09 ± 0.02  0.83 ± 0.02
C=COC.CCC1=CCC1>>C/C=C1\CC[C@@H]1[C@H](C)OC  -1.12 ± 0.02  1.67 ± 0.02
C#CC1=CCC1.C=P>>C#CC1(P=C)CCC1  -1.22 ± 0.02  1.39 ± 0.03
BC.C1=C(C2CO2)CC1>>BC[C@@H]1CC[C@H]1[C@@H]1CO1  -1.08 ± 0.03  3.30 ± 0.03
C1=C(C2CO2)CC1.Cl>>Cl[C@@H]1CC[C@H]1[C@H]1CO1  -1.03 ± 0.02  1.67 ± 0.02
BO.CCC1=CCC1>>BOC1(CC)CCC1  -0.88 ± 0.02  1.97 ± 0.02
C#N.SC1=CCC1>>N=CC1(S)C=CC1  -0.31 ± 0.02  1.76 ± 0.02
C=CC(=C)C.CC(=O)NC1=CCC1>>C=CC(C)(C)C1CC=C1NC(C)=O  -1.00 ± 0.04  1.53 ± 0.04
C1=C(C2CC2)CC1.O=CO>>O=COC1(C2CC2)CCC1  -0.85 ± 0.02  1.24 ± 0.02
CS.[SiH3]C1=CCC1>>CSC1([SiH3])CCC1  -1.10 ± 0.02  1.79 ± 0.02
F.FC1=CCC1>>FC1(F)CCC1  -1.13 ± 0.02  1.90 ± 0.02